Computed activation energies (gas phase, electronic energies; machine-learned potential)

C/C=C1/C[CH:1]([OH:2])[S:3]1 → C/C=C(/C[CH:1]=[O:2])[SH:3] (rearrangement): broken C1–S3, O2–H4; formed S3–H4; activation energy 39 ± 1 kcal/mol

C/[CH:1]=C1/C[CH:2]([OH:3])[S:4]1 → C[CH2:1]C(C[CH:2]=[O:3])=[S:4] (rearrangement): broken C2–S4, O3–H5; formed C1–H5; activation energy 40 ± 1 kcal/mol

C/C=[C:1]1/[CH2:2][CH:3](O)[S:4]1 → CC=[C:1]=[CH2:2].O[CH:3]=[S:4] (retro-[2+2] cycloaddition): broken C1–S4, C2–C3; activation energy 69 ± 1 kcal/mol

C/C=C1\S[CH:2]([OH:3])[CH2:1]1 → C/C=C1\S[CH:2]=[CH:1]1.[OH2:3] (loss of water): broken C1–H4, C2–O3; formed O3–H4; activation energy 71 ± 1 kcal/mol

C/C=C1\S[CH:2]([OH:3])[CH2:1]1 → C/C=C(\S[CH:2]=[O:3])[CH3:1] (rearrangement): broken C1–C2, O3–H4; formed C1–H4; activation energy 85 ± 1 kcal/mol

F[C:1]1=C=[N:2][C:3]2(CO1)O[S:4][S:5]2 → F[C:1]1(C#[N:2])OC[C:3](O[S-:4])=[S+:5]1 (rearrangement): broken N2–C3, S4–S5; formed C1–S5; activation energy 11 ± 1 kcal/mol

F[C:1]1=C=N[C:2]2(CO1)OS[S:3]2 → F[C:1]12[C]N=[C:2](CO1)OS[S:3]2 ([1,4] shift of a group): broken C2–S3; formed C1–S3; activation energy 17 ± 1 kcal/mol

FC1=C=N[C:1]2(CO1)OS[S:2]2 → FC1=C=N/[C:1](=[O+]\S[S-:2])CO1 (ring opening): broken C1–S2; activation energy 25 ± 2 kcal/mol